Easiest reactions found, calculated (electronic energies, gas phase; products apart; from a machine-learned potential)

Reactions of OCC(O)/C=C/c1ccc(F)cc1

| product | barrier (kJ/mol) | reaction energy (kJ/mol) | kind |
|---|---|---|---|
| C=O.O/C=C/Cc1ccc(F)cc1 | 212 ± 4 | 94 ± 4 | loss of formaldehyde |
| O[C@H]1CO[C@@H]1Cc1ccc(F)cc1 | 306 ± 4 | 50 ± 4 |  |
| OC/C=C/C=C1/C=CC(F)=CC1O | 362 ± 9 | 121 ± 4 | [1,5] shift of a group |